Calculated reactions, lowest barriers found (gas phase, no zero-point energy; products apart; machine-learned potential)

reaction, barrier, reaction energy (kcal/mol)
C=CC(C=C)N/C=C/Br >> C=C/C=C/CC(Br)C=N  37.4 ± 0.7  -16.1 ± 0.6
C=CC(C=C)N/C=C/Br >> C=C/C=C/C.N=C=CBr  56.3 ± 0.6  18.7 ± 0.6
C=CC(C=C)N/C=C/Br >> Br/C=C/N[C@@H]1[C@@H]2CC[C@@H]21  60.8 ± 2.1  10.8 ± 0.6
C=CC(C=C)N/C=C/Br >> C#C.C/C=C/N/C=C/Br  69.4 ± 0.6  33.5 ± 0.6